Computed reactions, easiest found (gas phase, electronic energies; reactants and products apart; closed-shell steps only; from a machine-learned potential)

{"reactant": "NN1COC1(N)S", "reactions_kcal_mol": [{"product": "C=O.N/N=C(\\N)S", "barrier": 27, "reaction_energy": 2, "error": 1, "type": "retro-[2+2] cycloaddition"}, {"product": "NC(=S)N(N)CO", "barrier": 27, "reaction_energy": -32, "error": 1}, {"product": "NNCOC(N)=S", "barrier": 29, "reaction_energy": -20, "error": 1}, {"product": "N=C(S)N(N)CO", "barrier": 40, "reaction_energy": -14, "error": 1}, {"product": "C=NN.NC(=O)S", "barrier": 40, "reaction_energy": -16, "error": 1, "type": "retro-[2+2] cycloaddition"}]}

{"reactant": "N[C@@H]1[C@@H]2CN1CS2", "reactions_kcal_mol": [{"product": "C=NC[C@@H]1S[C@@H]1N", "barrier": 40, "reaction_energy": -6, "error": 1}]}

{"reactant": "C=C=C(N)O.C=CONC=O", "reactions_kcal_mol": [{"product": "C=C(C(=N)O)C(C)ONC=O", "barrier": 20, "reaction_energy": -56, "error": 1, "type": "addition"}, {"product": "C=C(CCONC=O)C(=N)O", "barrier": 24, "reaction_energy": -55, "error": 1, "type": "addition"}]}

{"reactant": "CC(C#CC=N)CN", "reactions_kcal_mol": [{"product": "C=C(C)C#CC=N.N", "barrier": 62, "reaction_energy": 11, "error": 1, "type": "loss of ammonia"}, {"product": "C[C@@H]1C(=C=CN)[C@H]1N", "barrier": 70, "reaction_energy": 20, "error": 1}, {"product": "NC=C=C1CC1CN", "barrier": 73, "reaction_energy": 21, "error": 1}, {"product": "C=N.CCC#CC=N", "barrier": 102, "reaction_energy": 23, "error": 1}]}

{"reactant": "C#C/C=C/OC.C=CC#CC", "reactions_kcal_mol": [{"product": "C=C=C=C(C)[C@@H]1C=C[C@H]1OC", "barrier": 86, "reaction_energy": -16, "error": 2}]}

{"reactant": "CCCN(C)OCNC", "reactions_kcal_mol": [{"product": "C=NCCC.CNCO", "barrier": 62, "reaction_energy": -17, "error": 1}, {"product": "C=C.CNCON(C)C", "barrier": 92, "reaction_energy": 26, "error": 1, "type": "loss of ethylene"}]}

{"reactant": "NCC1=NCCOS1", "reactions_kcal_mol": [{"product": "C=NC(=S)CN.C=O", "barrier": 47, "reaction_energy": 22, "error": 1, "type": "retro-[4+2] cycloaddition"}, {"product": "C=C/N=C(/CN)SO", "barrier": 64, "reaction_energy": 6, "error": 2}, {"product": "N/C=C1/NCCOS1", "barrier": 66, "reaction_energy": 6, "error": 1, "type": "[1,3] hydrogen shift"}, {"product": "NC/C(S)=N/CC=O", "barrier": 70, "reaction_energy": -8, "error": 2}, {"product": "NCC(=S)NCC=O", "barrier": 74, "reaction_energy": -23, "error": 1}]}

{"reactant": "FC(=S)N1CCCC1", "reactions_kcal_mol": [{"product": "C=CCC/N=C(/F)S", "barrier": 70, "reaction_energy": 28, "error": 1}, {"product": "F.S=C1C2CCCN12", "barrier": 70, "reaction_energy": 41, "error": 1, "type": "loss of hydrogen fluoride"}, {"product": "C1=NCCC1.FC=S", "barrier": 84, "reaction_energy": 36, "error": 1}, {"product": "C=CCC/N=C(\\F)S", "barrier": 87, "reaction_energy": 28, "error": 1}, {"product": "F[C@@]1(S)[C@H]2CCN1C2", "barrier": 103, "reaction_energy": 37, "error": 1}]}

{"reactant": "C=C(F)C1=NC1.C=C/C=C/S", "reactions_kcal_mol": [{"product": "C=C(F)[C@@]12CC=C[C@H](S)N1C2", "barrier": 15, "reaction_energy": -44, "error": 1, "type": "[4+2] cycloaddition"}, {"product": "C=C(F)[C@@]12CN1CC=C[C@@H]2S", "barrier": 15, "reaction_energy": -41, "error": 1, "type": "[4+2] cycloaddition"}, {"product": "C=C[C@@H](C=S)[C@@](C)(F)C1=NC1", "barrier": 24, "reaction_energy": -21, "error": 1, "type": "addition"}, {"product": "C=C[C@@H](C=S)[C@](C)(F)C1=NC1", "barrier": 24, "reaction_energy": -21, "error": 1, "type": "addition"}, {"product": "C=C[C@@H](C=S)C[C@@H](F)C1=NC1", "barrier": 33, "reaction_energy": -17, "error": 1, "type": "addition"}, {"product": "C=C=C[C@@H](S)N1C[C@@H]1C(=C)F", "barrier": 39, "reaction_energy": -9, "error": 1, "type": "addition"}]}

{"reactant": "C[SiH2]OC(Br)CO", "reactions_kcal_mol": [{"product": "Br.C[SiH2]O/C=C/O", "barrier": 43, "reaction_energy": 24, "error": 1, "type": "loss of hydrogen bromide"}, {"product": "BrC1CO[SiH2]O1.C", "barrier": 46, "reaction_energy": -14, "error": 1, "type": "loss of methane"}, {"product": "Br.C[SiH2]OCC=O", "barrier": 51, "reaction_energy": 15, "error": 1, "type": "loss of hydrogen bromide"}, {"product": "C[SiH2]OC(O)CBr", "barrier": 54, "reaction_energy": -6, "error": 1}, {"product": "C=C(Br)O[SiH2]C.O", "barrier": 79, "reaction_energy": 15, "error": 1, "type": "loss of water"}, {"product": "C[SiH2]O.O/C=C/Br", "barrier": 81, "reaction_energy": 17, "error": 1}, {"product": "C[SiH2]OCC(O)Br", "barrier": 94, "reaction_energy": 0, "error": 1}, {"product": "C=O.C[SiH2]OCBr", "barrier": 102, "reaction_energy": 24, "error": 1, "type": "loss of formaldehyde"}]}

{"reactant": "CN(C)CCC=N", "reactions_kcal_mol": [{"product": "CN(C)C/C=C/N", "barrier": 69, "reaction_energy": 1, "error": 1, "type": "[1,3] hydrogen shift"}, {"product": "C=CNCN(C)C", "barrier": 70, "reaction_energy": 5, "error": 1, "type": "[1,3] shift of a group"}, {"product": "C#N.CCN(C)C", "barrier": 107, "reaction_energy": 9, "error": 2, "type": "loss of hydrogen cyanide"}]}

{"reactant": "O=C=NN1CC1.[O-]/C=C1/C2=N[NH+]21", "reactions_kcal_mol": [{"product": "O=C=NN1CCC2(C=O)NN=C12", "barrier": 42, "reaction_energy": -106, "error": 2}]}